Calculated reactions, lowest barriers found (gas phase, no zero-point energy; reactants and products apart; from a machine-learned potential)

{"reactant": "C=C=CCO.C=CC(=C)C", "reactions_kcal_mol": [{"product": "C=C1CC=C(C)CC1CO", "barrier": 24, "reaction_energy": -56, "error": 1, "type": "[4+2] cycloaddition"}, {"product": "CC1=CC/C(=C/CO)CC1", "barrier": 25, "reaction_energy": -55, "error": 1, "type": "[4+2] cycloaddition"}, {"product": "CC1=CCC/C(=C\\CO)C1", "barrier": 25, "reaction_energy": -55, "error": 1, "type": "[4+2] cycloaddition"}]}

---

{"reactant": "CC1(OO)CN1.NC(C=O)C=S", "reactions_kcal_mol": [{"product": "C[C@@]1(OO[C@H](O)[C@@H](N)C=S)CN1", "barrier": 34, "reaction_energy": -18, "error": 1, "type": "addition"}]}

---

{"reactant": "C=C=CC(F)F.C=CC(=C)C", "reactions_kcal_mol": [{"product": "C=C1CC(C)=CCC1C(F)F", "barrier": 25, "reaction_energy": -57, "error": 1, "type": "[4+2] cycloaddition"}, {"product": "C#CC(CCC(=C)C)C(F)F", "barrier": 35, "reaction_energy": -20, "error": 1, "type": "addition"}]}

---

{"reactant": "NC(=O)CCO", "reactions_kcal_mol": [{"product": "C=C(N)O.C=O", "barrier": 46, "reaction_energy": 45, "error": 1, "type": "loss of formaldehyde"}, {"product": "N=C(O)CCO", "barrier": 46, "reaction_energy": 14, "error": 1, "type": "[1,3] hydrogen shift"}, {"product": "NC1(O)CCO1", "barrier": 53, "reaction_energy": 27, "error": 1}, {"product": "C=CC(N)=O.O", "barrier": 60, "reaction_energy": 15, "error": 1, "type": "loss of water"}, {"product": "N.O=C1CCO1", "barrier": 60, "reaction_energy": 24, "error": 1, "type": "loss of ammonia"}, {"product": "N/C(O)=C\\CO", "barrier": 66, "reaction_energy": 25, "error": 1, "type": "[1,3] hydrogen shift"}, {"product": "N/C(O)=C/CO", "barrier": 71, "reaction_energy": 22, "error": 1, "type": "[1,3] hydrogen shift"}, {"product": "C=C.NC(=O)O", "barrier": 79, "reaction_energy": 12, "error": 1, "type": "loss of ethylene"}, {"product": "CCO.N=C=O", "barrier": 89, "reaction_energy": 19, "error": 1, "type": "loss of ethanol"}, {"product": "C=O.CC(N)=O", "barrier": 95, "reaction_energy": 21, "error": 1, "type": "loss of formaldehyde"}]}

---

{"reactant": "C=C=C.Oc1ccccc1", "reactions_kcal_mol": [{"product": "C=C1C[C@@H]2C=C[C@H]1C=C2O", "barrier": 36, "reaction_energy": -11, "error": 1, "type": "[4+2] cycloaddition"}, {"product": "C#CCC1(O)C=CC=CC1", "barrier": 58, "reaction_energy": 11, "error": 1, "type": "addition"}]}

---

{"reactant": "C#C/C(CBr)=C(N)/C=C(/C)Cl", "reactions_kcal_mol": [{"product": "C=C=C(CBr)C(=N)/C=C(/C)Cl", "barrier": 43, "reaction_energy": 0, "error": 1, "type": "[1,5] hydrogen shift"}, {"product": "C#CC(=C\\Br)/C(N)=C\\C(C)Cl", "barrier": 44, "reaction_energy": 6, "error": 1, "type": "[1,5] hydrogen shift"}, {"product": "C#C[C@@H]1C(N)=C[C@@](C)(Cl)[C@@H]1Br", "barrier": 83, "reaction_energy": -12, "error": 2}]}

---

{"reactant": "C#[N+][O-].C=C=CC(=C)C", "reactions_kcal_mol": [{"product": "C=C=CC1(C)CC=NO1", "barrier": 13, "reaction_energy": -44, "error": 1, "type": "[3+2] cycloaddition"}, {"product": "C=C(C)/C=C1\\CC=NO1", "barrier": 14, "reaction_energy": -59, "error": 1, "type": "[3+2] cycloaddition"}, {"product": "C=C=CC1(C)C=NOC1", "barrier": 19, "reaction_energy": -39, "error": 1, "type": "[3+2] cycloaddition"}, {"product": "C=C=C/C(C)=C/ON=C", "barrier": 40, "reaction_energy": -25, "error": 2, "type": "addition"}]}

---

{"reactant": "BO.C=C=COC(C)=O", "reactions_kcal_mol": [{"product": "CC(=O)O/C=C(\\C)BO", "barrier": 15, "reaction_energy": -57, "error": 1, "type": "addition"}, {"product": "C=C(BO)COC(C)=O", "barrier": 15, "reaction_energy": -54, "error": 1, "type": "addition"}, {"product": "C=C=COBO.CC=O", "barrier": 24, "reaction_energy": -25, "error": 1}, {"product": "CC(=O)O[C@@H]1C[C@H]1BO", "barrier": 38, "reaction_energy": -45, "error": 1}, {"product": "BOC(C)(O)OC=C=C", "barrier": 40, "reaction_energy": 4, "error": 1, "type": "addition"}]}